Calculated relative energies of isomers, kJ/mol (gas phase, no zero-point energy; best shapes found; from a machine-learned potential, ±2 kJ/mol)

| isomer | energy |
|---|---|
| C=CC1NCC1=C | 0 |
| C#CCN/C=C/C | 20 |
| C=C[C@H]1N2C[C@]12C | 37 |
| C=[C-]C1[NH2+]CC1=C | 274 |